Loss of ethane, calculated reaction energy and barrier (gas phase, no zero-point energy; products apart; closed-shell steps only; ±0.6 kcal/mol)

reaction energy, barrier in kcal/mol
- CCC(C)(C)/C(C)=C\N → CC.CC(C)=C(C)C=N: +13.2, 68.2
- C/C=N/C(C)(CC)NN → C/C=N/C(C)=N\N.CC: +7.8, 101.2
- CCN(F)C(C)(N)CC → CC.CCN(F)C(C)=N: +14.0, 98.0
- CCP1CC/C1=C/O → CC.O=CC1=PCC1: +14.9, 57.5